Computed reactions, easiest found (electronic energies, gas phase; products apart; from a machine-learned potential, ±0.6 kcal/mol)

CCC1N=CC=C1C

| product | reaction energy (kcal/mol) | barrier (kcal/mol) |
|---|---|---|
| CCC1=NC=CC1C | 2 | 28 |
| CCc1[nH]ccc1C | -12 | 35 |
| CCC1(C)C=CN=C1 | 7 | 41 |
| CCn1ccc(C)c1 | -8 | 55 |
| C=C.CC1=CCN=C1 | 29 | 55 |
| C=C.CC1=CN=CC1 | 31 | 59 |